Calculated reactions, lowest barriers found (electronic energies, gas phase; from a machine-learned potential, ±0.6 kcal/mol)

**COCC1(N)BCCO1**
→ COC[BH-]1CC[O+]=C1N: reaction energy -19.3 kcal/mol, Ea = 17.6 kcal/mol
→ COCC(=N)BCCO: reaction energy 8.8 kcal/mol, Ea = 55.6 kcal/mol
→ COCC(=[NH2+])/[BH-]=C\CO: reaction energy 9.7 kcal/mol, Ea = 55.9 kcal/mol